Ring closure (ring of 6), calculated reaction energy (gas phase, no zero-point energy; closed-shell steps only)

reaction energy in kcal/mol
N=C=C=C(N)N=C=O | Nc1c#c[nH]c(=O)n1 | 18.8 ± 0.6
C=C/C(N)=C(\C#CC)NC | CNC1=C=C(C)CC=C1N | 4.1 ± 0.7
O=C=C1OCC(C2=CN2)S1 | [O-]C1=C2OC[C@@H](S2)C2=[NH+][C@@H]21 | 3.6 ± 2.1
C=C(C)/C(N)=C(\C)C=N | CC1=CNCC(C)=C1N | -7.5 ± 0.6
NC(=C=C=S)N=O | NC1=NOSC#C1 | 29.1 ± 2.1
NCC(=O)/N=C(/Br)N=C=C=S | NCC1=NC(Br)=NC(=C=S)O1 | -19.2 ± 2.1
ClC#CC#CC1=NC1 | ClC1=C=C=C=C2CN12 | 46.2 ± 0.6